Calculated start, saddle point and product (gas phase, no zero-point energy; from a machine-learned potential, ±0.6 kcal/mol)

CNC/C(C)=C/C(N)F → CNC/C(C)=C/C=N.F (loss of hydrogen fluoride)

Reactant (Å):
C -2.60 1.42 1.89
N -1.38 0.68 1.59
C -0.84 1.05 0.29
C 0.39 0.25 -0.02
C 1.55 0.45 0.91
C 0.40 -0.59 -1.06
C 1.54 -1.44 -1.48
N 1.50 -1.70 -2.87
F 1.50 -2.65 -0.73
H -2.36 2.48 1.98
H -3.38 1.31 1.13
H -3.00 1.08 2.85
H -1.59 -0.31 1.58
H -1.57 0.93 -0.52
H -0.58 2.11 0.34
H 1.22 0.30 1.94
H 2.38 -0.22 0.71
H 1.90 1.48 0.84
H -0.50 -0.68 -1.67
H 2.51 -1.00 -1.23
H 2.26 -2.31 -3.16
H 0.63 -2.13 -3.14

Transition state (Å), 37 kcal/mol above it:
C -2.60 1.36 2.00
N -1.39 0.65 1.62
C -0.94 1.04 0.29
C 0.32 0.32 -0.09
C 1.47 0.45 0.86
C 0.35 -0.38 -1.24
C 1.51 -1.09 -1.70
N 1.51 -1.78 -2.80
F 2.45 -2.94 -0.89
H -2.38 2.42 2.09
H -3.43 1.25 1.29
H -2.93 1.01 2.98
H -1.57 -0.35 1.62
H -1.70 0.89 -0.48
H -0.73 2.11 0.33
H 1.10 0.30 1.87
H 2.27 -0.26 0.66
H 1.87 1.46 0.81
H -0.55 -0.45 -1.85
H 2.46 -1.02 -1.19
H 2.22 -2.52 -2.74
H 0.64 -1.97 -3.28

Product (Å), at -1 kcal/mol:
C -2.72 1.59 1.90
N -1.54 0.80 1.59
C -0.98 1.16 0.30
C 0.27 0.37 0.03
C 1.40 0.61 0.98
C 0.30 -0.49 -1.01
C 1.42 -1.32 -1.40
N 1.43 -2.14 -2.39
F 3.57 -3.59 -2.82
H -2.43 2.64 2.03
H -3.49 1.55 1.11
H -3.16 1.25 2.83
H -1.79 -0.18 1.58
H -1.69 1.02 -0.53
H -0.72 2.22 0.33
H 1.05 0.46 2.00
H 2.26 -0.03 0.81
H 1.73 1.65 0.90
H -0.59 -0.57 -1.64
H 2.34 -1.27 -0.81
H 2.77 -3.09 -2.71
H 0.54 -2.13 -2.89

Bond lengths, start to saddle to product (Å; atoms in order): C7-F9 1.42, 2.23, 3.43; N8-H21 1.01, 1.02, 1.67; F9-H21 2.57, 1.91, 0.95


CN1NC=C1CON → C/N=C(/C=N)CON (ring opening)

Reactant (Å):
C 1.05 1.65 -0.88
N 0.38 1.30 0.36
N 1.29 1.42 1.52
C 1.02 0.04 1.79
C 0.31 -0.11 0.66
C -0.25 -1.19 -0.17
O -1.65 -0.99 -0.29
N -2.16 -2.00 -1.17
H 2.03 1.17 -0.97
H 0.41 1.33 -1.71
H 1.17 2.73 -0.93
H 0.88 2.07 2.19
H 1.31 -0.53 2.66
H -0.04 -2.15 0.30
H 0.19 -1.19 -1.17
H -2.63 -1.48 -1.90
H -2.90 -2.44 -0.62

Transition state (Å), 23 kcal/mol above it:
C 0.52 1.67 -0.99
N 0.23 1.35 0.40
N 1.56 1.35 1.81
C 0.99 0.10 1.92
C 0.30 0.02 0.75
C -0.08 -1.13 -0.11
O -1.44 -0.96 -0.51
N -1.77 -2.05 -1.38
H 1.42 1.17 -1.37
H -0.34 1.36 -1.59
H 0.64 2.75 -1.09
H 1.48 1.90 2.68
H 1.02 -0.52 2.81
H 0.04 -2.06 0.44
H 0.55 -1.18 -1.00
H -2.19 -1.60 -2.19
H -2.53 -2.52 -0.90

Product (Å), at -31 kcal/mol:
C -0.20 1.74 -1.34
N 0.14 1.62 0.06
N 1.45 1.28 2.59
C 0.74 0.40 2.01
C 0.40 0.48 0.56
C 0.37 -0.84 -0.17
O -0.99 -1.10 -0.51
N -1.03 -2.36 -1.20
H -0.01 0.84 -1.94
H -1.26 1.97 -1.41
H 0.35 2.58 -1.75
H 1.55 1.04 3.58
H 0.35 -0.49 2.52
H 0.75 -1.64 0.46
H 0.98 -0.80 -1.08
H -1.50 -2.14 -2.07
H -1.69 -2.91 -0.65

Bond lengths, start to saddle to product (Å; atoms in order): N2-N3 1.48, 1.94, 2.87


O=C1CCC(O)C1=S → O=C1CCC(=O)C1S

Reactant (Å):
O -0.35 -2.37 1.31
C -0.18 -1.37 0.66
C 0.74 -1.19 -0.53
C 0.89 0.33 -0.67
C -0.49 0.85 -0.25
O -0.50 2.22 0.02
C -0.86 -0.03 0.90
S -1.70 0.39 2.21
H 0.25 -1.62 -1.40
H 1.68 -1.72 -0.38
H 1.62 0.71 0.04
H 1.16 0.66 -1.67
H -1.20 0.62 -1.06
H -1.14 2.37 0.72

Transition state (Å), 31 kcal/mol above it:
O -0.34 -2.32 1.23
C -0.20 -1.33 0.58
C 0.76 -1.14 -0.60
C 0.93 0.37 -0.78
C -0.20 0.95 0.02
O -0.45 2.22 0.14
C -0.92 -0.00 0.82
S -2.02 0.52 1.99
H 0.31 -1.61 -1.48
H 1.69 -1.66 -0.39
H 1.85 0.73 -0.33
H 0.92 0.71 -1.81
H -1.32 0.15 -0.39
H -1.11 2.25 0.89

Product (Å), at -10 kcal/mol:
O -0.39 -2.12 1.23
C -0.22 -1.20 0.47
C 0.87 -1.10 -0.59
C 1.07 0.40 -0.83
C -0.06 1.11 -0.11
O -0.15 2.30 0.05
C -1.04 0.07 0.42
S -1.86 0.48 1.97
H 0.52 -1.62 -1.48
H 1.76 -1.62 -0.24
H 2.01 0.77 -0.43
H 1.04 0.67 -1.89
H -1.77 -0.08 -0.38
H -1.88 1.79 1.69

Changing bonds at start, saddle and product (Å; atoms numbered as listed): C5-H13 1.10, 1.43, 2.10; O6-H14 0.97, 1.00, 2.44; C7-H13 2.10, 1.28, 1.10; S8-H14 2.53, 2.25, 1.34